Computed reactant, transition state and product (gas phase, no zero-point energy; from a machine-learned potential, ±2 kJ/mol)

C#CNC1(O)CN1 → C#CNC(=O)CN

Start (Å)
C -2.01 1.46 -0.89
C -1.58 0.58 -0.18
N -1.05 -0.36 0.61
C 0.36 -0.62 0.51
O 0.66 -1.65 1.38
C 1.30 0.46 0.21
N 1.05 -0.67 -0.76
H -2.42 2.25 -1.47
H -1.58 -1.21 0.70
H 1.31 -2.19 0.93
H 2.28 0.44 0.66
H 0.90 1.43 -0.05
H 0.44 -0.35 -1.50

Saddle point (Å), 135 kJ/mol above the start
C -2.09 1.97 -0.14
C -1.63 0.91 0.19
N -1.13 -0.29 0.57
C 0.18 -0.61 0.56
O 0.48 -1.74 1.14
C 1.23 0.12 -0.16
N 1.65 -1.06 -0.91
H -2.49 2.90 -0.44
H -1.77 -1.02 0.85
H 1.24 -1.96 0.47
H 2.02 0.48 0.52
H 0.83 0.97 -0.73
H 1.12 -1.10 -1.78

Product (Å), -144 kJ/mol from the start
C -1.48 2.40 0.44
C -1.33 1.23 0.71
N -1.15 -0.07 1.01
C -0.19 -0.89 0.45
O -0.12 -2.05 0.77
C 0.74 -0.23 -0.56
N 1.73 -1.12 -1.12
H -1.62 3.42 0.19
H -1.77 -0.51 1.68
H 2.24 -1.56 -0.38
H 1.23 0.61 -0.07
H 0.13 0.21 -1.35
H 1.26 -1.87 -1.62

Bond lengths, start to saddle to product (Å; atoms in order): C4–N7 1.44, 2.12, 2.49; O5–H10 0.96, 1.04, 2.67; N7–H10 2.29, 1.69, 1.01